Reactions found by calculation (electronic energies, gas phase; reactants and products apart; machine-learned potential, ±2 kJ/mol)

reactant: C[C:1](O[SiH2]Cl)=[O:2].O[BH2:3]
product: C[CH:1](O[SiH2]Cl)[O:2][BH:3]O
bonds: broken B3–H4; formed C1–H4, O2–B3
barrier: 80 kJ/mol
reaction energy: -161 kJ/mol

reactant: C[C:2](=O)[O:1][SiH2]Cl.O[BH2:3]
product: C[CH:2]=O.O[BH:3][O:1][SiH2]Cl
bonds: broken O1–C2, B3–H4; formed O1–B3, C2–H4
barrier: 106 kJ/mol
reaction energy: -119 kJ/mol

reactant: CC(=O)O[SiH2:1][Cl:2].O[BH2:3]
product: CC(=O)O[SiH3:1].O[BH:3][Cl:2]
bonds: broken Si1–Cl2, B3–H4; formed Si1–H4, Cl2–B3
barrier: 110 kJ/mol
reaction energy: +4 kJ/mol

reactant: B[OH:2].CC(=O)O[SiH2:1]Cl
product: B[O:2][SiH:1](Cl)OC(C)=O.[H:3][H:4]
bonds: broken Si1–H3, O2–H4; formed Si1–O2, H3–H4
barrier: 167 kJ/mol
reaction energy: -89 kJ/mol

reactant: O=C(O[SiH2]Cl)[CH3:1].O[BH2:2]
product: O=C(O[SiH2]Cl)[CH2:1][BH:2]O.[H:3][H:4]
bonds: broken C1–H3, B2–H4; formed C1–B2, H3–H4
barrier: 186 kJ/mol
reaction energy: +5 kJ/mol